Computed reactant, transition state and product (gas phase, no zero-point energy; ±0.4 kcal/mol)

C[SiH2][C@H]1C[C@@](C)(N)S[C@]1(F)Cl → C[SiH2]C1=C(F)SC(C)(N)C1.Cl (loss of hydrogen chloride)

Reactant (Å):
C 0.53 2.97 2.06
Si 0.13 2.26 0.39
C -0.08 0.38 0.37
C -0.19 -0.17 -1.05
C -0.19 -1.71 -0.98
C -1.55 -2.27 -0.62
N 0.28 -2.39 -2.18
S 1.03 -2.09 0.35
C 1.06 -0.41 1.00
F 2.26 0.19 0.69
Cl 0.98 -0.42 2.78
H -0.21 2.68 2.80
H 0.55 4.06 2.00
H 1.50 2.62 2.41
H -1.16 2.79 -0.09
H 1.16 2.60 -0.61
H -0.99 0.13 0.93
H 0.67 0.15 -1.63
H -1.10 0.18 -1.55
H -1.48 -3.34 -0.45
H -1.95 -1.80 0.28
H -2.25 -2.09 -1.44
H 1.15 -1.99 -2.51
H -0.41 -2.31 -2.92

Transition state (Å), 34.4 kcal/mol above it:
C 0.71 3.00 1.86
Si 0.60 2.34 0.14
C 0.17 0.50 0.16
C -0.29 -0.15 -1.15
C -0.23 -1.67 -1.03
C -1.38 -2.27 -0.24
N -0.02 -2.35 -2.25
S 1.33 -1.91 0.08
C 1.17 -0.39 0.71
F 2.01 0.02 1.61
Cl -0.86 -0.59 2.82
H -0.15 2.65 2.44
H 0.74 4.09 1.87
H 1.61 2.63 2.36
H -0.51 2.95 -0.63
H 1.85 2.52 -0.63
H -0.62 0.41 0.96
H 0.37 0.16 -1.97
H -1.30 0.15 -1.41
H -1.24 -3.35 -0.14
H -1.45 -1.84 0.76
H -2.30 -2.08 -0.78
H 0.25 -1.77 -3.02
H -0.74 -3.01 -2.49

Product (Å), at 11.3 kcal/mol:
C 1.01 2.88 1.88
Si 0.31 2.31 0.25
C 0.43 0.47 0.00
C -0.07 -0.20 -1.26
C -0.09 -1.74 -1.05
C -1.41 -2.20 -0.47
N 0.21 -2.53 -2.22
S 1.26 -2.06 0.18
C 1.14 -0.40 0.72
F 1.81 -0.11 1.84
Cl -1.93 0.26 2.70
H 0.50 2.40 2.71
H 0.90 3.96 1.98
H 2.07 2.64 1.95
H -1.11 2.68 0.14
H 1.02 2.94 -0.88
H -1.03 0.19 1.78
H 0.60 0.05 -2.09
H -1.07 0.13 -1.53
H -1.37 -3.26 -0.24
H -1.66 -1.65 0.43
H -2.20 -2.02 -1.20
H 1.00 -2.17 -2.73
H -0.59 -2.56 -2.84

Changing bonds at start, saddle and product (Å; atoms numbered as listed): C3-H17 1.09, 1.13, 2.32; C9-Cl11 1.78, 2.94, 3.72; Cl11-H17 2.76, 2.12, 1.29


C=[NH2+].OCCCl → [NH3+]COCCCl (addition)

Reactant (Å):
C -0.18 -0.94 -1.04
O 0.19 -0.08 0.04
C 1.05 -1.49 -1.73
Cl 2.04 -2.36 -0.53
H -0.81 -1.75 -0.68
H -0.74 -0.32 -1.75
H 0.87 -0.56 0.54
H 1.66 -0.71 -2.15
H 0.76 -2.20 -2.50
C -1.15 1.52 1.08
N -0.59 1.93 2.15
H -1.89 0.74 1.14
H -0.95 2.03 0.15
H 0.09 2.68 2.13
H -0.77 1.50 3.04

Transition state (Å), 20.5 kcal/mol above it:
C -0.42 -0.60 -1.09
O 0.05 0.57 -0.35
C 0.78 -1.48 -1.33
Cl 1.48 -1.96 0.23
H -1.17 -1.11 -0.49
H -0.85 -0.25 -2.02
H 0.71 0.44 0.65
H 1.55 -0.96 -1.90
H 0.47 -2.38 -1.85
C -0.82 1.22 0.63
N 0.15 1.10 1.72
H -1.72 0.63 0.80
H -1.03 2.23 0.33
H 0.56 1.97 2.02
H -0.15 0.55 2.51

Product (Å), at -13.7 kcal/mol:
C -0.57 -0.44 -1.28
O -0.38 0.83 -0.64
C 0.68 -1.29 -1.25
Cl 1.05 -1.88 0.40
H -1.41 -0.97 -0.83
H -0.81 -0.21 -2.31
H 0.86 0.03 1.45
H 1.55 -0.74 -1.59
H 0.54 -2.18 -1.86
C -0.81 0.98 0.65
N 0.40 0.95 1.56
H -1.48 0.19 0.99
H -1.26 1.96 0.78
H 1.06 1.67 1.28
H 0.15 1.09 2.54

Bond lengths, start to saddle to product (Å; atoms in order): O2-H7 0.97, 1.21, 2.56; O2-C10 2.33, 1.47, 1.37; H7-N11 3.30, 1.37, 1.03


[C-]#[N+]CC(=C)C → C=C(C)CC#N ([1,2] shift of a group)

Reactant (Å):
C 2.79 -0.53 0.95
N 1.91 -0.54 0.18
C 0.81 -0.54 -0.73
C -0.38 0.20 -0.17
C -0.88 -0.27 1.16
C -0.94 1.18 -0.86
H 0.55 -1.59 -0.92
H 1.13 -0.10 -1.67
H -1.77 0.28 1.45
H -0.12 -0.13 1.93
H -1.12 -1.33 1.14
H -0.53 1.50 -1.82
H -1.81 1.70 -0.49

Transition state (Å), 38.2 kcal/mol above it:
C 2.16 -0.42 0.48
N 2.44 0.24 -0.46
C 0.77 -0.57 -0.72
C -0.38 0.13 -0.08
C -0.81 -0.33 1.27
C -0.99 1.10 -0.76
H 0.77 -1.65 -0.61
H 0.92 -0.30 -1.75
H -1.71 0.20 1.59
H -0.02 -0.17 2.00
H -1.02 -1.40 1.27
H -0.64 1.42 -1.73
H -1.85 1.60 -0.35

Product (Å), at -23.1 kcal/mol:
C 2.00 -0.19 -0.22
N 3.00 0.12 0.26
C 0.71 -0.58 -0.80
C -0.45 0.10 -0.11
C -0.57 -0.14 1.36
C -1.30 0.85 -0.81
H 0.63 -1.67 -0.70
H 0.72 -0.34 -1.86
H -1.42 0.40 1.77
H 0.33 0.17 1.88
H -0.71 -1.21 1.57
H -1.18 1.00 -1.87
H -2.14 1.32 -0.32

Changing bonds at start, saddle and product (Å; atoms numbered as listed): N2-C3 1.43, 1.88, 2.62; C1-C3 2.60, 1.84, 1.47